Lowest calculated barriers found (gas phase, no zero-point energy; reactants and products apart)

reaction, barrier, reaction energy (kJ/mol)
C=N[C@@H]1C2=C[C@H]21.C=c1onc/c1=C\C -> C=NC1=C2[C@H]1[C@@H]2[C@@]1(C)ON=C/C1=C\C | 86 ± 4 | -135 ± 4
C=CC=C=C=NCC -> C=C.C=C/C=C/C#N | 142 ± 2 | -69 ± 2
C=CC=C=C=NCC -> C=C.C=C/C=C\C#N | 152 ± 3 | -70 ± 2
C=CC=C=C=NCC -> C/C=C\C#C/N=C\C | 179 ± 2 | -32 ± 2
C=CC=C=C=NCC -> CCN1C#CC=CC1 | 252 ± 2 | +135 ± 3
C=CC=C=C=NCC -> C#C.C#C/C=N\CC | 299 ± 2 | +163 ± 2
C=C(S)/N=N/[SiH2]N -> C=C([S-])/N=[NH+]/[SiH2]N | 28 ± 2 | +20 ± 2
NC1=CCC=C1.O=C(F)C(=O)C1=NOS1 -> N=C1C=CC[C@@H]1[C@](O)(C(=O)F)C1=NOS1 | -29 ± 4 | -124 ± 4
NC1=CCC=C1.O=C(F)C(=O)C1=NOS1 -> NC1=C[C@@H]2C[C@H]1[C@@](C(=O)F)(C1=NOS1)O2 | -7 ± 4 | -87 ± 4
NC1=CCC=C1.O=C(F)C(=O)C1=NOS1 -> NC1(C(O)(F)C(=O)C2=NOS2)C=CC=C1 | 98 ± 4 | -46 ± 4
NC1=CCC=C1.O=C(F)C(=O)C1=NOS1 -> O=C(F)C(O)(NC1=CCC=C1)C1=NOS1 | 99 ± 5 | -65 ± 4